Loss of hydrogen fluoride: 5 computed examples (electronic energies, gas phase; closed-shell steps only; machine-learned potential, ±0.6 kcal/mol)

barrier in kcal/mol
- CN(C)C/C(O)=C(\F)CF → CN(C)CC(O)=C=CF.F: 84
- CC(F)(BO)C=O → C=C(BO)C=O.F: 48
- CC1OCC(F)(F)S1 → CC1OC=C(F)S1.F: 65
- COC(CF)C(N)N → C=C(OC)C(N)N.F: 67
- CCC=C=C(F)/C(F)=C\F → CCC=C=C(F)C#CF.F: 87